Lowest calculated barriers found (gas phase, no zero-point energy; relative to separate molecules; from a machine-learned potential, ±1 kcal/mol)

COC(=O)/C=C/c1cccs1.O=[O+][O-]
→ COC(=O)[C@@H]1OOO[C@H]1c1cccs1: barrier 3.1 kcal/mol, reaction energy -46.9 kcal/mol  ([3+2] cycloaddition)
→ COC(=O)/C=C/C1=C[C@@H]2OOO[C@@H]2S1: barrier 7.0 kcal/mol, reaction energy -37.7 kcal/mol  ([3+2] cycloaddition)
→ COC(=O)/C=C/[C@@]12OOO[C@@H]1C=CS2: barrier 10.3 kcal/mol, reaction energy -33.4 kcal/mol  ([3+2] cycloaddition)